Loss of methanol: 9 computed examples (gas phase, no zero-point energy; closed-shell steps only)

(barrier; kcal/mol)
- COC(CS)(OC)P(C)C → CO.COC1(P(C)C)CS1: 39.4 ± 0.7
- COP(C)C(C)(C)N → C=PC(C)(C)N.CO: 60.9 ± 0.6
- COC(CO)(CC(F)(F)F)OC → CO.CO/C(=C/C(F)(F)F)CO: 66.8 ± 0.8
- COC(CC(=O)O)(OC)C(F)(F)F → CO.CO/C(=C/C(=O)O)C(F)(F)F: 67.0 ± 0.9
- COC(C)(CF)OC → C=C(CF)OC.CO: 67.2 ± 0.6
- COC(CP(C)C)(OC)C(F)(F)F → CO.CO/C(=C\P(C)C)C(F)(F)F: 67.3 ± 0.9
- COC(CCCO)OC → CO.CO/C=C/CCO: 68.3 ± 0.4
- COC(CS(C)=O)(OC)SC → CO.CO/C(=C/S(C)=O)SC: 70.1 ± 0.8
- COC(C)(Cl)OC → C=C(Cl)OC.CO: 74.4 ± 0.5